Computed reactions and barriers (gas phase, electronic energies; reactants and products apart; machine-learned potential, ±0.8 kcal/mol)

CC(=O)CC(=O)O[C:1](C)=[O:2].[SH2:3] → CC(=O)CC(=O)O[C:1](C)([OH:2])[SH:3] (addition): broken S3–H4; formed C1–S3, O2–H4; activation energy 43 kcal/mol; energy change -4 kcal/mol

CC(=O)C[C:1](OC(C)=O)=[O:2].[SH2:3] → CC(=O)C[C:1](OC(C)=O)([OH:2])[SH:3] (addition): broken S3–H4; formed C1–S3, O2–H4; activation energy 45 kcal/mol; energy change -5 kcal/mol

* * *

CC(=O)OC(=O)C[C:1](N)=[O:2].[SH2:3] → CC(=O)OC(=O)C[C:1](N)([OH:2])[SH:3] (addition): broken S3–H4; formed C1–S3, O2–H4; activation energy 28 kcal/mol; energy change +6 kcal/mol

CC(=O)O[C:1](CC(N)=O)=[O:2].[SH2:3] → CC(=O)O[C:1](CC(N)=O)([OH:2])[SH:3] (addition): broken S3–H4; formed C1–S3, O2–H4; activation energy 40 kcal/mol; energy change -6 kcal/mol

* * *

CC(=[O:1])[O:2][C:3](C)=O.[SH2:4] → CC([OH:1])=[O:2].C[C:3](=O)[SH:4] (exchange): broken O2–C3, S4–H5; formed O1–H5, C3–S4; activation energy 25 kcal/mol; energy change -5 kcal/mol

CC(=O)O[C:1](C)=[O:2].[SH2:3] → CC(=O)O[C:1](C)([OH:2])[SH:3] (addition): broken S3–H4; formed C1–S3, O2–H4; activation energy 40 kcal/mol; energy change -5 kcal/mol

* * *

CC(=O)OC(=O)C[C:1]#[C:2]C.O[BH2:3] → CC(=O)OC(=O)C/[CH:1]=[C:2](\C)[BH:3]O (addition): broken B3–H4; formed C1–H4, C2–B3; activation energy 18 kcal/mol; energy change -46 kcal/mol

CC#CC[C:1](=O)[O:2]C(C)=O.O[BH2:3] → CC#CC[CH:1]=O.CC(=O)[O:2][BH:3]O (exchange): broken C1–O2, B3–H4; formed C1–H4, O2–B3; activation energy 30 kcal/mol; energy change -35 kcal/mol

* * *

CSCC(=O)O[C:1](C)=[O:2].O[BH2:3] → CSCC(=O)O[CH:1](C)[O:2][BH:3]O (addition): broken B3–H4; formed C1–H4, O2–B3; activation energy 16 kcal/mol; energy change -49 kcal/mol

* * *

CC(=O)O[C:1](CC1CO1)=[O:2].O[BH2:3] → CC(=O)O[C@H:1](C[C@H]1CO1)[O:2][BH:3]O (addition): broken B3–H4; formed C1–H4, O2–B3; activation energy 15 kcal/mol; energy change -51 kcal/mol

* * *

CC(=O)NCC(=O)O[C:1](C)=[O:2].O[BH2:3] → CC(=O)NCC(=O)O[CH:1](C)[O:2][BH:3]O (addition): broken B3–H4; formed C1–H4, O2–B3; activation energy 18 kcal/mol; energy change -49 kcal/mol

* * *

CCCC(=[O:1])[O:2][C:3](C)=O.[BH2:4][OH:5] → CCCC([O:1][BH2-:4][O:5][C:3](C)=O)=[OH+:2] (two become one): broken O2–C3, O5–H6; formed O1–B4, O2–H6, C3–O5; activation energy 9 kcal/mol; energy change -27 kcal/mol

CCC[C:1](OC(C)=O)=[O:2].O[BH2:3] → CCC[CH:1](OC(C)=O)[O:2][BH:3]O (addition): broken B3–H4; formed C1–H4, O2–B3; activation energy 16 kcal/mol; energy change -49 kcal/mol